Lowest calculated barriers found (gas phase, no zero-point energy; reactants and products apart; closed-shell steps only)

O=C(F)N=C=NCO
- O=C=N/C(F)=N/CO: ΔE -3.1 ± 0.6 kcal/mol   Ea = 28.5 ± 0.6 kcal/mol
- C=O.N#CNC(=O)F: ΔE 10.8 ± 0.6 kcal/mol   Ea = 32.1 ± 0.6 kcal/mol
- N#C/N=C(/F)OCO: ΔE 6.3 ± 0.6 kcal/mol   Ea = 41.0 ± 0.6 kcal/mol
- C=N/C(O)=N\C(=O)F: ΔE -6.4 ± 0.6 kcal/mol   Ea = 50.9 ± 0.6 kcal/mol
- O/C(F)=N\C1=NC1O: ΔE 27.2 ± 0.6 kcal/mol   Ea = 52.5 ± 0.6 kcal/mol

* * *

CC(=O)C1N=N1.ClCBr
- CC(Br)(OCCl)C1N=N1: ΔE -5.6 ± 0.6 kcal/mol   Ea = 59.5 ± 0.7 kcal/mol
- C[C@](O)(C1N=N1)[C@@H](Cl)Br: ΔE -10.9 ± 0.7 kcal/mol   Ea = 73.9 ± 0.7 kcal/mol

* * *

CNCC(=N)CC1CC1
- C=C(N)CC1CC1.C=N: ΔE 17.9 ± 0.6 kcal/mol   Ea = 53.5 ± 0.6 kcal/mol
- CC1CC1.CNCC#N: ΔE 7.3 ± 0.6 kcal/mol   Ea = 102.5 ± 0.7 kcal/mol
- C=NC.N=CCC1CC1: ΔE 23.3 ± 0.6 kcal/mol   Ea = 107.2 ± 0.6 kcal/mol

* * *

C=C(C)C(=C)NC(C)Cl
- C=C(C)C(=C)/N=C/C.Cl: ΔE 14.4 ± 0.6 kcal/mol   Ea = 26.0 ± 0.7 kcal/mol
- C=C/N=C(\C)C(=C)C.Cl: ΔE 15.1 ± 0.6 kcal/mol   Ea = 59.5 ± 0.6 kcal/mol
- C=C(C)C(=C)N.C=CCl: ΔE 23.4 ± 0.6 kcal/mol   Ea = 80.3 ± 0.6 kcal/mol

* * *

C=C(C)[C@]1(C)C[C@H](N)BO1
- BOC(C)(CC=N)C(=C)C: ΔE 21.1 ± 0.7 kcal/mol   Ea = 58.7 ± 0.7 kcal/mol
- C=C(C)C1(C)CCNBO1: ΔE -32.4 ± 0.7 kcal/mol   Ea = 62.9 ± 0.7 kcal/mol
- C=C(C)C(=C)CC(N)BO: ΔE 9.8 ± 0.7 kcal/mol   Ea = 64.0 ± 0.7 kcal/mol
- C=C(C)/C(C)=C\C(N)BO: ΔE 8.9 ± 0.7 kcal/mol   Ea = 78.6 ± 0.7 kcal/mol

* * *

CC1(C)[SiH2]CS[C@H](S)[C@H]1Cl
- CC(C)([SiH2]CS)C(Cl)C=S: ΔE 18.4 ± 0.7 kcal/mol   Ea = 43.2 ± 0.7 kcal/mol
- CC1(C)[SiH2]C[SH+]C([S-])C1Cl: ΔE 37.7 ± 0.7 kcal/mol   Ea = 45.0 ± 0.7 kcal/mol
- CC1(C)C=C(S)SC[SiH2]1.Cl: ΔE 13.7 ± 0.7 kcal/mol   Ea = 49.4 ± 0.7 kcal/mol
- CC(C)([SiH2]C[S-])C(Cl)C=[SH+]: ΔE 59.9 ± 2.1 kcal/mol   Ea = 60.7 ± 2.2 kcal/mol

* * *

CB1CC(=C=N)N=N1
- C[BH-](C=C=C=N)[N+]#N: ΔE -1.6 ± 0.6 kcal/mol   Ea = 35.3 ± 0.6 kcal/mol
- C[B-]1=CC(=C=N)N=[NH+]1: ΔE -10.6 ± 0.6 kcal/mol   Ea = 45.8 ± 0.6 kcal/mol
- C[B-]1=N[NH+]=C(C#N)C1: ΔE -27.1 ± 0.6 kcal/mol   Ea = 48.7 ± 0.6 kcal/mol
- CB1CC2(C=N2)N=N1: ΔE 17.7 ± 0.6 kcal/mol   Ea = 60.7 ± 0.6 kcal/mol

* * *

S=C1NS1.c1nnns1
- SC1=NS1.c1nnns1: ΔE 4.3 ± 0.6 kcal/mol   Ea = 19.2 ± 0.7 kcal/mol
- N1=NN2S[C@H]1S[C@@]21NS1: ΔE 8.1 ± 0.6 kcal/mol   Ea = 36.6 ± 0.6 kcal/mol
- N1=NN2S[C@H]1[C@@]1(NS1)S2: ΔE 12.5 ± 0.6 kcal/mol   Ea = 42.2 ± 0.6 kcal/mol

* * *

O=C1C[C@](O)(CO)[C@@H]1O
- C=C=O.O/C=C(/O)CO: ΔE 28.2 ± 0.4 kcal/mol   Ea = 40.7 ± 0.4 kcal/mol
- C=C(O)CO.O=C=CO: ΔE 41.2 ± 0.4 kcal/mol   Ea = 43.7 ± 0.4 kcal/mol
- O/C=C(\O)C/C(O)=C\O: ΔE 8.2 ± 0.4 kcal/mol   Ea = 51.2 ± 0.4 kcal/mol
- O[C@H]1[C@@]2(O)CO[C@]1(O)C2: ΔE 8.6 ± 0.4 kcal/mol   Ea = 61.4 ± 0.4 kcal/mol
- CC(O)(C=O)CO.[C-]#[O+]: ΔE -8.1 ± 0.4 kcal/mol   Ea = 72.4 ± 0.4 kcal/mol

* * *

COC(=O)CPN
- C=C(OC)OPN: ΔE 16.8 ± 0.5 kcal/mol   Ea = 51.0 ± 0.5 kcal/mol
- CO.O=C1CPN1: ΔE 24.1 ± 0.5 kcal/mol   Ea = 62.9 ± 0.5 kcal/mol
- CO/C(O)=C/PN: ΔE 22.4 ± 0.5 kcal/mol   Ea = 71.1 ± 0.5 kcal/mol
- C=PN.COC=O: ΔE 25.3 ± 0.5 kcal/mol   Ea = 71.3 ± 0.5 kcal/mol
- CO/C(O)=C\PN: ΔE 27.0 ± 0.5 kcal/mol   Ea = 71.7 ± 0.5 kcal/mol
- COC1CP(N)O1: ΔE 5.7 ± 0.5 kcal/mol   Ea = 75.2 ± 0.5 kcal/mol
- COC(C)=O.N=P: ΔE 32.3 ± 0.5 kcal/mol   Ea = 88.6 ± 0.5 kcal/mol

* * *

CC(O)(CCl)CC(N)=C=O
- CC1(CCl)CC(N)=C(O)O1: ΔE -9.7 ± 0.7 kcal/mol   Ea = 43.0 ± 0.7 kcal/mol
- C=C(N)C=O.CC(=O)CCl: ΔE 2.9 ± 0.7 kcal/mol   Ea = 44.3 ± 0.7 kcal/mol
- C[C@]1(CCl)C[C@@H](N)C(=O)O1: ΔE -34.2 ± 0.7 kcal/mol   Ea = 45.8 ± 0.7 kcal/mol
- N[C@@]1(C=O)C[C@](O)(CCl)C1: ΔE -3.1 ± 0.7 kcal/mol   Ea = 53.5 ± 2.2 kcal/mol
- C[C@]1(O)C[C@](N)(C=O)[C@H]1Cl: ΔE -4.8 ± 0.7 kcal/mol   Ea = 54.5 ± 2.1 kcal/mol
- C=C(CCl)CC(N)=C=O.O: ΔE 19.5 ± 0.7 kcal/mol   Ea = 73.5 ± 0.7 kcal/mol
- CC(=O)CC(N)=C=O.CCl: ΔE 14.7 ± 0.7 kcal/mol   Ea = 92.5 ± 0.7 kcal/mol
- C.NC(=C=O)CC(=O)CCl: ΔE 14.7 ± 0.7 kcal/mol   Ea = 93.1 ± 0.7 kcal/mol

* * *

CO[C@]1(N)C=C[C@@H](N)C1=S
- CO[C@]1(N)C=CC(=[NH2+])[C@H]1[S-]: ΔE 5.9 ± 0.7 kcal/mol   Ea = 28.8 ± 0.7 kcal/mol
- CO.N=C1C=CC(N)C1=S: ΔE 8.4 ± 0.7 kcal/mol   Ea = 50.2 ± 0.7 kcal/mol
- C=O.NC1C=CC([NH3+])=C1[S-]: ΔE 29.1 ± 0.7 kcal/mol   Ea = 51.9 ± 0.7 kcal/mol
- CO[C@]1(N)C[C@H]2N[C@H]2C1=S: ΔE 7.1 ± 0.7 kcal/mol   Ea = 78.5 ± 0.7 kcal/mol